Calculated barriers (gas phase, electronic energies; relative to separate molecules; from a machine-learned potential, ±0.02 eV)

reaction, barrier (eV)
N=C=C(N)N.OC1CC23C=P12O3 >> N=C([C-](N)[NH3+])C1C(O)P23=CC12O3  2.27
C/C=C(\N)CCO >> C=C(N)CC.C=O  1.58
C/C=C(\N)CCO >> C=C/C(N)=C/C.O  3.01
C/C=C(\N)CCO >> C/C=C(\[NH3+])[CH-]CO  3.33
C/C=C(\N)CCO >> C[C@@H]1OCC[C@H]1N  3.52
C/C=C(\N)CCO >> C/C=C(/C)N.C=O  4.13
C=C(CN)/C(C)=C/C >> CC1=C(CN)CC1C  1.76
C=C(CN)/C(C)=C/C >> C=C/C(C)=C/C.C=N  4.56